Computed reactant, transition state and product (gas phase, electronic energies; ±0.8 kcal/mol)

C/C=C(\C)SSN → CC(=S)C(C)SN ([1,3] shift of a group)

16
reactant, positions in Å
C -0.029 -2.806 0.321
C -0.135 -1.667 -0.643
C -0.220 -0.366 -0.337
C -0.163 0.244 1.027
S -0.551 0.742 -1.688
S 0.819 2.229 -1.491
N 0.059 3.385 -0.506
H -0.819 -3.535 0.132
H -0.108 -2.486 1.356
H 0.921 -3.326 0.196
H -0.160 -1.932 -1.695
H 0.021 -0.500 1.798
H -1.089 0.773 1.249
H 0.646 0.976 1.066
H 0.568 3.543 0.352
H -0.102 4.251 -0.999

16
transition state, 45.9 kcal/mol above the reactant
C 0.116 -1.873 -0.147
C -0.761 -0.921 -0.888
C -1.652 -0.070 -0.277
C -1.783 -0.059 1.224
S -2.576 0.981 -1.231
S 1.724 1.268 -0.415
N 2.986 2.298 -0.369
H -0.459 -2.736 0.199
H 0.551 -1.404 0.737
H 0.922 -2.237 -0.778
H -0.707 -0.890 -1.968
H -1.884 -1.072 1.615
H -2.646 0.525 1.525
H -0.891 0.381 1.674
H 3.103 2.948 0.388
H 3.616 2.382 -1.148

16
product, 3.2 kcal/mol relative to the reactant
C 0.194 -1.879 -0.092
C 0.068 -0.453 -0.617
C -1.054 0.330 0.002
C -1.219 0.221 1.489
S -2.020 1.257 -0.917
S 1.652 0.370 -0.232
N 1.495 1.804 -1.116
H -0.749 -2.409 -0.215
H 0.460 -1.897 0.964
H 0.966 -2.409 -0.647
H -0.044 -0.440 -1.699
H -1.630 -0.760 1.736
H -1.901 0.982 1.853
H -0.256 0.310 1.991
H 1.507 2.621 -0.525
H 2.192 1.876 -1.841

Bond lengths, start to saddle to product (Å; atoms in order): S5–S6 2.03, 4.39, 3.84; C2–S6 4.10, 3.35, 1.83


C[C@@H]1C[C@@](C)(Br)[C@@H](F)OC1=N → C[C@@H](C#N)C[C@@](C)(Br)[C@H](O)F

22
reactant, positions in Å
C 1.992 -1.627 -0.667
C 0.697 -1.128 -0.051
C 0.051 -0.035 -0.896
C -1.180 0.569 -0.241
C -1.757 1.720 -1.042
Br -2.567 -0.801 -0.060
C -0.765 1.036 1.142
F -1.822 1.474 1.864
O -0.160 0.046 1.926
C 0.887 -0.664 1.370
N 1.888 -0.982 2.069
H 1.800 -2.010 -1.669
H 2.428 -2.417 -0.063
H 2.722 -0.821 -0.738
H -0.016 -1.954 0.011
H -0.210 -0.424 -1.880
H 0.772 0.778 -1.052
H -2.639 2.129 -0.555
H -2.030 1.380 -2.039
H -1.008 2.510 -1.136
H -0.073 1.879 1.024
H 1.791 -0.596 3.005

22
transition state, 54.2 kcal/mol above the reactant
C 1.958 -1.777 -0.785
C 0.707 -1.250 -0.082
C 0.132 -0.020 -0.800
C -1.165 0.562 -0.244
C -1.622 1.739 -1.084
Br -2.554 -0.819 -0.332
C -0.977 0.978 1.220
F -2.166 1.494 1.703
O -0.563 -0.061 1.980
C 1.041 -0.891 1.298
N 1.674 -0.671 2.287
H 2.367 -2.638 -0.263
H 1.695 -2.077 -1.797
H 2.726 -1.008 -0.838
H -0.062 -2.021 -0.034
H -0.034 -0.297 -1.841
H 0.885 0.776 -0.794
H -1.756 1.441 -2.121
H -2.560 2.135 -0.705
H -0.868 2.529 -1.041
H -0.269 1.823 1.233
H 0.650 -0.112 2.650

22
product, 0.3 kcal/mol relative to the reactant
C 1.787 -1.967 -0.942
C 0.854 -1.195 -0.008
C 0.244 0.017 -0.728
C -1.087 0.571 -0.217
C -1.475 1.783 -1.047
Br -2.470 -0.796 -0.473
C -1.029 0.941 1.261
F -2.126 1.713 1.589
O -1.004 -0.178 2.052
C 1.599 -0.765 1.182
N 2.202 -0.396 2.097
H 2.240 -2.813 -0.429
H 1.218 -2.338 -1.792
H 2.584 -1.323 -1.312
H 0.052 -1.850 0.331
H 0.085 -0.261 -1.771
H 0.968 0.836 -0.727
H -1.458 1.528 -2.104
H -2.468 2.132 -0.783
H -0.762 2.590 -0.872
H -0.153 1.576 1.426
H -0.564 0.031 2.879

Bond lengths, start to saddle to product (Å; atoms in order): O9–C10 1.38, 1.93, 2.81; N11–H22 1.02, 1.22, 2.91; O9–H22 2.32, 1.39, 0.96


[N-]=[N+]=N/C=C/B(O)O → N#N.N=C=CB(O)O (loss of nitrogen)

12
reactant, positions in Å
C 0.165 0.148 -0.156
C 0.695 -0.764 0.674
N 2.050 -0.902 1.041
N 2.817 -0.075 0.526
N 3.600 0.629 0.114
B -1.357 0.150 -0.448
O -1.959 1.052 -1.282
O -2.146 -0.785 0.150
H 0.825 0.880 -0.615
H 0.084 -1.513 1.154
H -1.352 1.681 -1.669
H -3.066 -0.687 -0.103

12
transition state, 32.1 kcal/mol above the reactant
C 0.103 0.203 -0.211
C 0.695 -0.692 0.616
N 1.842 -1.048 1.118
N 3.077 0.129 0.412
N 4.043 0.612 0.210
B -1.406 0.135 -0.444
O -2.104 0.990 -1.260
O -2.128 -0.838 0.197
H 0.760 0.934 -0.671
H 0.079 -1.471 1.121
H -1.547 1.646 -1.678
H -3.060 -0.785 -0.023

12
product, -47.7 kcal/mol relative to the reactant
C -0.309 -0.063 -0.091
C 0.141 -0.906 0.817
N 0.513 -1.602 1.743
N 4.943 1.664 -0.235
N 5.938 2.111 -0.359
B -1.813 -0.021 -0.433
O -2.343 0.836 -1.361
O -2.663 -0.875 0.203
H 0.429 0.559 -0.579
H 0.788 -2.555 1.532
H -1.697 1.416 -1.763
H -3.569 -0.749 -0.084

Changing bonds at start, saddle and product (Å; atoms numbered as listed): C2–H10 1.08, 1.11, 1.91; N3–N4 1.24, 1.85, 5.85; N3–H10 2.06, 1.81, 1.01